Computed reactions, easiest found (electronic energies, gas phase; relative to separate molecules; products apart, ions in contact; closed-shell steps only; machine-learned potential)

reaction, reaction energy, barrier (kJ/mol)
CN(N)CBr.FCC#CN=S>>C[N+](N)(CBr)C(=C=N[S-])CF  -73 ± 9  9 ± 9
CN(N)CBr.FCC#CN=S>>CN(CBr)[NH2+]C(=C=N[S-])CF  -74 ± 9  27 ± 9
CN(N)CBr.FCC#CN=S>>C[N+](=N)CBr.FCC=C=N[S-]  -26 ± 9  90 ± 9
NC1CC=CC[SiH2]1>>C1=CC[SiH2]C=C1.N  30 ± 2  253 ± 2
NC1CC=CC[SiH2]1>>C=CCC[SiH2]C=N  73 ± 2  262 ± 2
NC1CC=CC[SiH2]1>>N[SiH]1CC=CCC1  -135 ± 2  279 ± 2
NC1CC=CC[SiH2]1>>C1=CC[Si@@H]2N[C@@H]2C1.[H][H]  140 ± 2  311 ± 2
CCN[C@@](CC)(ON)[C@H](C)Br>>CC/N=C(\CC)C(C)Br.NO  55 ± 3  238 ± 3
CCN[C@@](CC)(ON)[C@H](C)Br>>CC/C(ON)=C(/C)Br.CCN  96 ± 3  296 ± 3
CCN[C@@](CC)(ON)[C@H](C)Br>>CC/N=C(/CC)ON.CCBr  69 ± 3  327 ± 3
O/C=C1/CCC1O>>O.O=CC1=CCC1  31 ± 1  155 ± 1
O/C=C1/CCC1O>>O=C[C@@H]1CC[C@H]1O  -34 ± 1  266 ± 1
O/C=C1/CCC1O>>CC/C(C=O)=C/O  -102 ± 1  319 ± 1
O/C=C1/CCC1O>>OC[C@@]12CC[C@@H]1O2  63 ± 1  341 ± 1
O=C1NC[C@@H]2S[C@]12Cl>>O=C1NCC(S)=C1Cl  -28 ± 2  203 ± 9
O=C1NC[C@@H]2S[C@]12Cl>>O=C1NCC(Cl)C1=S  5 ± 2  209 ± 2
O=C1NC[C@@H]2S[C@]12Cl>>OC1=NC[C@@H]2S[C@]12Cl  49 ± 2  224 ± 2
O=C1NC[C@@H]2S[C@]12Cl>>O=C1[NH+]=CCC1([S-])Cl  147 ± 2  269 ± 2
O=C1NC[C@@H]2S[C@]12Cl>>O=C1NCC1(Cl)C=S  82 ± 2  296 ± 9
O=C1OCCC1[SiH3]>>[SiH3]OC1=CCCO1  13 ± 2  156 ± 2
O=C1OCCC1[SiH3]>>O=C=CCCO[SiH3]  43 ± 2  207 ± 2
O=C1OCCC1[SiH3]>>OC1=C([SiH3])CCO1  81 ± 2  300 ± 2
O=C1OCCC1[SiH3]>>O=C=C([SiH3])CCO  102 ± 2  321 ± 2
O=C1OCCC1[SiH3]>>O=CCC([SiH3])C=O  84 ± 2  341 ± 2
O=C1OCCC1[SiH3]>>C=CC([SiH3])C(=O)O  27 ± 2  355 ± 2
CSNOCC(C)C(O)O>>CSNOCC(C)C=O.O  56 ± 3  210 ± 3
CSNOCC(C)C(O)O>>CSNOC/C(C)=C/O.O  88 ± 3  316 ± 3
CSNOCC(C)C(O)O>>CCCONSC.O=CO  23 ± 3  353 ± 3
CC=C=CC(NN)OC>>C/C=C\C=C/NN.C=O  -5 ± 3  170 ± 3
CC=C=CC(NN)OC>>C/C=C\C=C\NN.C=O  -16 ± 3  209 ± 3
CC=C=CC(NN)OC>>CC=C=C/C=N/N.CO  26 ± 3  228 ± 3
CC=C=CC(NN)OC>>CC#C/C=C\NN.CO  51 ± 3  296 ± 3